Calculated barriers (electronic energies, gas phase; relative to separate molecules)

From C=P.O=C(O)CC1CO1
→ CPOC(=O)CC1CO1: barrier 55 ± 3 kJ/mol  (addition)
→ O=C(CC1CO1)OCP: barrier 117 ± 3 kJ/mol  (addition)
→ C=PO[C@H](O)C[C@@H]1CO1: barrier 195 ± 3 kJ/mol  (addition)

---

From C=C(SC)C(C)(F)SNC
→ CN=S.CS/C(C)=C(\C)F: barrier 165 ± 3 kJ/mol
→ C=C(SC)[C-](C)/[S+]=N/C.F: barrier 176 ± 3 kJ/mol  (loss of hydrogen fluoride)
→ CS[C@H]1CN(C)S[C@]1(C)F: barrier 226 ± 3 kJ/mol
→ CS[C@H]1CCNS[C@@]1(C)F: barrier 377 ± 3 kJ/mol

---

From Br.COCC(=O)O
→ COCC(O)(O)Br: barrier 84 ± 2 kJ/mol  (addition)
→ CBr.O=C(O)CO: barrier 202 ± 2 kJ/mol
→ COC(O)(Br)CO: barrier 233 ± 2 kJ/mol

---

From CCCC(=O)O.[SiH4]
→ CCCC(O)O[SiH3]: barrier 170 ± 2 kJ/mol  (addition)
→ CCCC=O.O[SiH3]: barrier 199 ± 2 kJ/mol
→ CCCC(=O)O[SiH3].[H][H]: barrier 203 ± 2 kJ/mol
→ CCCC(=O)[SiH3].O: barrier 307 ± 2 kJ/mol

---

From C/C(O)=N/[C@H]1C[C@@H](C)CO1
→ CC(=O)/N=C\CC(C)CO: barrier 85 ± 3 kJ/mol
→ CC(=O)/N=C/OCC(C)C: barrier 230 ± 3 kJ/mol
→ C=C(C)CC(O)/N=C(/C)O: barrier 346 ± 3 kJ/mol
→ C.C[C@H]1CO[C@@H](N=C=O)C1: barrier 377 ± 3 kJ/mol  (loss of methane)
→ C/C(O)=N/C(=O)CC(C)C: barrier 378 ± 9 kJ/mol

---

From C[C@H](O)[C@](O)(F)CF
→ CC(O)C(=O)CF.F: barrier 202 ± 2 kJ/mol  (loss of hydrogen fluoride)
→ CC(O)/C(O)=C/F.F: barrier 246 ± 2 kJ/mol  (loss of hydrogen fluoride)
→ CC(O)/C(O)=C\F.F: barrier 259 ± 2 kJ/mol  (loss of hydrogen fluoride)
→ C=CC(O)(F)CF.O: barrier 317 ± 2 kJ/mol  (loss of water)
→ CC(O)/C(F)=C\F.O: barrier 350 ± 2 kJ/mol  (loss of water)
→ CCO.O=C(F)CF: barrier 401 ± 2 kJ/mol  (loss of ethanol)

---

From C[C@H]1[SiH2][C@]12C=CC2
→ C=C[SiH2]C1=CCC1: barrier 157 ± 3 kJ/mol
→ C=C/C=C1/[SiH2]C1C: barrier 164 ± 2 kJ/mol  (ring opening)
→ C=CC1([SiH3])C=CC1: barrier 181 ± 2 kJ/mol
→ C/C=C1/CC=C[SiH2]1: barrier 220 ± 2 kJ/mol
→ CC([SiH3])C1=CC=C1: barrier 221 ± 2 kJ/mol

---

From FC12NP1CC2=S
→ FC1=C([S-])CP=[NH+]1: barrier 54 ± 9 kJ/mol  (ring opening)
→ C=C(S)C1(F)N=P1: barrier 155 ± 9 kJ/mol

---

From C1=CCC=C1.COCC(=O)O
→ COCC(=O)OC1C=CCC1: barrier 125 ± 2 kJ/mol  (addition)
→ COCC(=O)OC1CC=CC1: barrier 153 ± 2 kJ/mol  (addition)
→ CO/C=C(/O)OC1CC=CC1: barrier 213 ± 2 kJ/mol  (addition)
→ O=C(O)COCC1C=CCC1: barrier 236 ± 2 kJ/mol  (addition)
→ C[C@H]1C=CC[C@H]1OCC(=O)O: barrier 338 ± 2 kJ/mol
→ COCC(O)(O)C1C=C=CC1: barrier 404 ± 2 kJ/mol  (addition)

---

From CC(=O)O.c1cc[nH]c1
→ C1=CCN=C1.CC(=O)O: barrier 90 ± 3 kJ/mol
→ CC(=O)OC1C=CCN1: barrier 127 ± 3 kJ/mol  (addition)
→ CC(=O)OC1CC=CN1: barrier 141 ± 3 kJ/mol  (addition)
→ C1=CN=CC1.CC(=O)O: barrier 141 ± 3 kJ/mol
→ CC(=O)OC1C=CNC1: barrier 158 ± 3 kJ/mol  (addition)
→ C[C@]1(O)O[C@@H]2C=C[C@H]1N2: barrier 170 ± 3 kJ/mol  ([4+2] cycloaddition)
→ C[C@]1(O)O[C@H]2C=C[C@@H]1N2: barrier 181 ± 3 kJ/mol  ([4+2] cycloaddition)
→ CC(O)(O)C1C=CN=C1: barrier 210 ± 3 kJ/mol  (addition)
→ C=C(O)OC1CC=CN1: barrier 226 ± 3 kJ/mol  (addition)
→ C=C(O)OC1C=CNC1: barrier 241 ± 3 kJ/mol  (addition)

---

From CC1(N=C=C=C2CC2)CC1
→ CC1=CC1.N#CC=C1CC1: barrier 190 ± 3 kJ/mol
→ C=C/C(C)=N\C=C=C1CC1: barrier 192 ± 9 kJ/mol
→ CC1=NC#CC2(CC1)CC2: barrier 217 ± 9 kJ/mol  ([1,5] shift of a group)
→ C=C1C#C/N=C(/C)CCC1: barrier 274 ± 4 kJ/mol
→ C=CC#C/C=N/C1(C)CC1: barrier 379 ± 9 kJ/mol

---

From CBC.O=C(O)CCCl
→ CB(C)O.O=CCCCl: barrier 72 ± 3 kJ/mol
→ C.CBOC(=O)CCCl: barrier 110 ± 3 kJ/mol